Lowest calculated barriers found (gas phase, no zero-point energy; reactants and products apart; closed-shell steps only)

{
 "reactant": "C=C(C#N)C(O)C(=O)S",
 "reactions_kcal_mol": [
  {
   "product": "C=C(C#N)C(O)C(O)=S",
   "reaction_energy": 1.5,
   "barrier": 35.1,
   "error": 0.6,
   "type": "[1,3] hydrogen shift"
  },
  {
   "product": "C=C(C#N)C=O.S.[C-]#[O+]",
   "reaction_energy": 21.2,
   "barrier": 48.7,
   "error": 0.6
  },
  {
   "product": "C=C1C(=N)SC(=O)C1O",
   "reaction_energy": -6.1,
   "barrier": 50.5,
   "error": 0.7
  },
  {
   "product": "C=C=C=N.O=CC(=O)S",
   "reaction_energy": 58.0,
   "barrier": 57.1,
   "error": 0.6
  },
  {
   "product": "C=CC#N.O=CC(=O)S",
   "reaction_energy": 18.4,
   "barrier": 92.5,
   "error": 0.6
  }
 ]
}


{
 "reactant": "BO.COCCC(=O)F",
 "reactions_kcal_mol": [
  {
   "product": "BF.COCCC(=O)O",
   "reaction_energy": -5.8,
   "barrier": 17.6,
   "error": 0.6
  },
  {
   "product": "COCCC(F)OBO",
   "reaction_energy": -42.7,
   "barrier": 19.9,
   "error": 0.6,
   "type": "addition"
  },
  {
   "product": "BOC(O)(F)CCOC",
   "reaction_energy": -0.6,
   "barrier": 43.6,
   "error": 0.6,
   "type": "addition"
  }
 ]
}


{
 "reactant": "O=C(F)C[SiH3].c1ccoc1",
 "reactions_kcal_mol": [
  {
   "product": "F[C@]1(C[SiH3])O[C@@H]2C=C[C@H]1O2",
   "reaction_energy": 14.8,
   "barrier": 33.5,
   "error": 0.7,
   "type": "[4+2] cycloaddition"
  },
  {
   "product": "F[C@]1(C[SiH3])O[C@H]2C=C[C@@H]1O2",
   "reaction_energy": 15.8,
   "barrier": 34.6,
   "error": 0.7,
   "type": "[4+2] cycloaddition"
  },
  {
   "product": "O=C(F)C[SiH2]C1C=CCO1",
   "reaction_energy": -7.3,
   "barrier": 37.1,
   "error": 0.7,
   "type": "addition"
  },
  {
   "product": "F/C(=C/[SiH3])OC1CC=CO1",
   "reaction_energy": 18.7,
   "barrier": 48.9,
   "error": 0.7,
   "type": "addition"
  },
  {
   "product": "O=C(F)[C@H]([SiH3])[C@H]1C=CCO1",
   "reaction_energy": -3.1,
   "barrier": 53.2,
   "error": 0.7,
   "type": "addition"
  }
 ]
}


{
 "reactant": "CCOC(CS)OC",
 "reactions_kcal_mol": [
  {
   "product": "CCO.CO/C=C/S",
   "reaction_energy": 22.3,
   "barrier": 65.2,
   "error": 0.6,
   "type": "loss of ethanol"
  },
  {
   "product": "CCOC(S)COC",
   "reaction_energy": 7.2,
   "barrier": 72.5,
   "error": 0.6
  },
  {
   "product": "C=C(OC)OCC.S",
   "reaction_energy": 16.5,
   "barrier": 83.2,
   "error": 2.1,
   "type": "loss of hydrogen sulfide"
  },
  {
   "product": "CC=O.COCCS",
   "reaction_energy": 11.3,
   "barrier": 92.3,
   "error": 0.6,
   "type": "loss of acetaldehyde"
  }
 ]
}